Addition: 6 computed examples (gas phase, no zero-point energy; relative to separate molecules)

(barrier, reaction energy; kcal/mol)
COCN=C=N.O=CO>>COC/N=C(/N)OC=O  11.1 ± 0.6  -14.1 ± 0.6
C=CO.N=C=NCC1CC1>>CC(O)N(C#N)CC1CC1  27.8 ± 0.7  -27.8 ± 0.7
NCC1=CC(=O)NC1=O.P>>NC[C@H]1C(=O)NC(=O)[C@@H]1P  45.6 ± 2.1  -24.5 ± 0.7
BO.N=C=NCc1ccco1>>BOC1(CN=C=N)C=CCO1  48.7 ± 0.9  0.6 ± 0.8
N=C=NC[SiH3].Oc1ccccc1>>N=C=NC[SiH2]C1C=CCC(O)=C1  49.0 ± 0.8  2.3 ± 0.9
CC(S)SC#N.CCP(Cl)SN>>CCP(Cl)SNC(=N)SC(C)S  49.9 ± 0.8  -16.1 ± 0.8